Calculated reactions, lowest barriers found (gas phase, no zero-point energy)

reaction, reaction energy, barrier (kcal/mol)
NC1C(=O)C=CC(=O)C1=[N+]([O-])[O-]>>NC1=C(N([O-])O)C(=O)C=CC1=O  +12.5 ± 2.2  32.8 ± 0.8
NC1C(=O)C=CC(=O)C1=[N+]([O-])[O-]>>O=C1C=CC(=O)C(N([O-])[O-])=C[NH2+]1  +47.8 ± 0.8  53.2 ± 0.8